Lowest calculated barriers found (gas phase, electronic energies; relative to the pair in contact; products in contact; machine-learned potential)

C=[N+]([O-])[O-].FCCl

| product | barrier (kcal/mol) | reaction energy (kcal/mol) |
|---|---|---|
| O=[N+]([O-])CCF.[Cl-] | 19.4 ± 0.5 | -42.3 ± 0.5 |
| C[N+](=O)[O-].F[CH-]Cl | 28.1 ± 0.5 | 26.1 ± 0.5 |
| C=[N+]([O-])OCCl.[F-] | 34.8 ± 0.5 | 7.5 ± 0.5 |
| C=[N+]([O-])OCF.[Cl-] | 52.3 ± 0.5 | -18.4 ± 0.5 |
| O=[N+]([O-])CF.[CH2-]Cl | 63.7 ± 2.1 | 56.3 ± 2.1 |

CC#[O+].CC(C)(C)C=C=O

| product | barrier (kcal/mol) | reaction energy (kcal/mol) |
|---|---|---|
| C=C=O.CC(C)(C)CC#[O+] | 4.2 ± 0.4 | -8.0 ± 0.4 |
| CC(=O)/[O+]=C/C1CC1(C)C | 18.2 ± 0.4 | -27.5 ± 0.4 |
| CC1=[O+]C(O)=CC(C)(C)C1 | 55.8 ± 0.4 | -31.3 ± 0.4 |
| C=C(O)[O+]=C=CC(C)(C)C | 86.0 ± 0.4 | 21.4 ± 0.4 |